Calculated reactions, lowest barriers found (gas phase, electronic energies; relative to separate molecules)

product, barrier, reaction energy (kcal/mol)

From COCOP(=O)(O)O.O=CO
COCOP(O)(O)(O)OC=O	8.7 ± 0.8	7.3 ± 0.8  (addition)
O=P(O)(O)OCOCC(O)O	78.1 ± 0.8	-7.7 ± 0.8  (addition)

From C=C(CC)/N=C(\C)SC
CCC1=NC(C)(SC)C1	40.0 ± 0.6	7.0 ± 0.6  (ring closure (ring of 4))
C=C(/N=C(\C)CC)SC	42.4 ± 0.6	3.9 ± 0.6  ([1,5] hydrogen shift)
CC/C(C)=N/C1(C)CS1	71.7 ± 0.6	0.6 ± 0.6
CCC(CC)=NC(C)=S	80.4 ± 2.1	-6.6 ± 0.6  ([1,5] shift of a group)

From CCCOC1=CN(C)C1(C)N
CCCOC(/C=N/C)=C(/C)N	18.6 ± 0.8	-21.2 ± 0.8  (ring opening)
CCCOC(/C=N\C)=C(/C)N	28.7 ± 0.8	-16.6 ± 0.8  (ring opening)
C=NC(C)(N)C(=C)OCCC	71.6 ± 2.1	-14.9 ± 0.8